Calculated reactions, lowest barriers found (gas phase, electronic energies; products apart; ±0.03 eV)

C[C@@H](P)[C@H]1OCN1SCl

| product | barrier (eV) | reaction energy (eV) | kind |
|---|---|---|---|
| C=NSCl.CC(P)C=O | 1.87 | 0.40 | retro-[2+2] cycloaddition |
| C=O.CC(P)/C=N\SCl | 2.04 | 0.57 | retro-[2+2] cycloaddition |
| C[C@@H]1OCN(SCl)[C@H]1P | 2.78 | -0.73 |  |
| C/C=C\N(COP)SCl | 2.83 | -0.39 |  |